Calculated relative energies of isomers, kJ/mol (electronic energies, gas phase; best shapes found; from a machine-learned potential, ±3 kJ/mol)

isomer,energy
CN(C)CC(=O)CC(O)ON=O,0
CN(C)CC(=O)CC(O)[N+](=O)[O-],11
CN(C)CC(=O)C/C(O)=[N+](/[O-])O,60

isomer,energy
CC1=NC([SiH3])C=C1,0
CC1=NC([SiH3])=CC1,16
CC1=CCC([SiH3])=N1,25
CC1=CCC(=[SiH2])N1,123

isomer,energy
C/C(C(=O)F)=C(\F)OCl,0
C/C(C(=O)F)=C(/F)OCl,0
CC1=C(OF)C1(F)OCl,534

isomer,energy
CC#CC(C)/C(Cl)=C\CCO,0
C/C=C1\[C@@H](C)[C@@]1(Cl)/C=C/CO,31
CC#C[C@@]1(C)[C@@H](Cl)[C@@H]1CCO,32